Lowest calculated barriers found (gas phase, electronic energies; relative to separate molecules; products apart, ions in contact; from a machine-learned potential)

# C/C=C(/OC)[C@@H](O)[C@@H]1CO1

| product | barrier (kcal/mol) | reaction energy (kcal/mol) | kind |
|---|---|---|---|
| CO/C(=C/O)C(C)CC=O | 49.4 ± 0.4 | -20.1 ± 0.4 |  |
| CC[C@@]1(OC)O[C@H]1[C@@H]1CO1 | 57.1 ± 0.4 | 8.0 ± 0.4 |  |
| C/C=C(/OC)C(O)CC=O | 62.3 ± 2.0 | -22.1 ± 0.4 |  |
| [CH2-]/[O+]=C\C(O)/C(=C\C)OC | 62.4 ± 2.1 | 44.4 ± 0.4 | ring opening |
| CC(C)C(=O)[C@@H](O)[C@@H]1CO1 | 73.6 ± 0.4 | -24.8 ± 0.4 | [1,3] shift of a group |

# C[SiH2]N[C@]1(O)[C@H](Br)[C@@H]1Cl

| product | barrier (kcal/mol) | reaction energy (kcal/mol) | kind |
|---|---|---|---|
| C[SiH2]/[NH+]=C(O)/C=C\Cl.[Br-] | 19.9 ± 0.6 | -10.8 ± 0.7 | loss of bromide |
| C[SiH2]/N=C(O)/C=C\Br.Cl | 25.6 ± 0.7 | -4.7 ± 0.6 | loss of hydrogen chloride |
| C[SiH2]O[C@@]1(N)[C@H](Br)[C@@H]1Cl | 44.7 ± 0.6 | -10.8 ± 0.6 |  |
| C[SiH2]/N=C1\[C@@H](Cl)[C@H]1Br.O | 66.5 ± 0.6 | 27.8 ± 0.6 | loss of water |

# CC1C=CCC1.CN1N/C1=N/F

| product | barrier (kcal/mol) | reaction energy (kcal/mol) | kind |
|---|---|---|---|
| C[C@@H]1CCC[C@H]1N(F)C1=NN1C | 31.0 ± 0.9 | -13.6 ± 0.8 | addition |
| C[C@@H]1CC[C@@H](N(F)C2=NN2C)C1 | 33.9 ± 0.9 | -13.9 ± 0.8 | addition |
| C[C@@H]1CC=C[C@@H]1N(F)[C@@H]1NN1C | 39.4 ± 0.8 | -23.8 ± 0.8 | addition |
| CC1(F)C=CCC1.CN1NC1=N | 53.1 ± 2.2 | -52.5 ± 0.8 |  |
| CC1C=CCC1.CN1N=C1NF | 54.4 ± 0.9 | 11.4 ± 0.8 | hydrogen shift, carried by another molecule |

# C/C=C(\C)C(C)(S)NC

| product | barrier (kcal/mol) | reaction energy (kcal/mol) | kind |
|---|---|---|---|
| C/C=C(\C)C(C)([S-])[NH2+]C | 29.4 ± 0.6 | 15.2 ± 0.6 | [1,3] hydrogen shift |
| C=N.CC/C(C)=C(/C)S | 48.7 ± 0.6 | 14.5 ± 0.6 |  |
| C=N.CC/C(C)=C(\C)S | 56.4 ± 0.7 | 14.6 ± 0.6 |  |